Loss of acetic acid, calculated (gas phase, electronic energies; products apart; closed-shell steps only; from a machine-learned potential, ±2 kJ/mol)

(barrier, reaction energy; kJ/mol)
CC(O)(O)[C@]1(N)C[C@@H]1F | CC(=O)O.N[C@H]1C[C@@H]1F | 325 | 6
CO/C=C/OC(C)=O | C#COC.CC(=O)O | 289 | 143
CC(=O)OP(=O)(O)O | CC(=O)O.O=P(=O)O | 208 | 217
CC(=O)O/C=C/OCC=O | C#COCC=O.CC(=O)O | 287 | 137